Lowest calculated barriers found (gas phase, electronic energies; reactants and products apart; closed-shell steps only)

reaction, barrier, reaction energy (kcal/mol)
C=C[SiH2]CC(=O)OC>>C=C=O.C=C[SiH2]OC  40.2 ± 0.6  18.6 ± 0.6
C=C[SiH2]CC(=O)OC>>COC1=C[SiH2]C(C)O1  72.8 ± 0.6  14.7 ± 0.6
Nc1ccc(C[SiH2]Cl)cc1>>N=C1C=CC(C[SiH2]Cl)=CC1  81.4 ± 0.7  27.7 ± 0.7
Nc1ccc(C[SiH2]Cl)cc1>>C=C1C=CC(N)([SiH2]Cl)C=C1  83.3 ± 0.7  33.3 ± 0.7
Nc1ccc(C[SiH2]Cl)cc1>>NC1=CCC2=C[C@H]1[Si@H](Cl)C2  90.5 ± 0.7  76.8 ± 0.8
CCC[SiH2]C#N>>[C-]#[N+][SiH2]CCC  28.0 ± 0.4  4.1 ± 0.4
CCC[SiH2]C#N>>C#N.C1C[SiH2]C1  85.0 ± 0.4  38.4 ± 0.4
CCC[SiH2]C#N>>C#N.CC1C[SiH2]1  88.9 ± 0.4  52.4 ± 0.4
CCC[SiH2]C#N>>C=C.C[SiH2]C#N  109.7 ± 0.5  23.4 ± 0.4
CCC[SiH2]C#N>>CC1C[SiH2]C1=N  110.4 ± 0.6  28.8 ± 0.4
CC(C)(C)[SiH2]CCCl>>C=C.CC(C)(C)[SiH2]Cl  46.8 ± 0.6  -5.3 ± 0.6
CC(C)(C)[SiH2]CCCl>>C=C[SiH2]C(C)(C)C.Cl  58.2 ± 0.6  19.2 ± 0.6
C/C=C\NOC.C[SiH](N)Cl>>CONC[C@H](C)N[Si@@H](C)Cl  65.9 ± 0.7  -16.4 ± 0.7
CO[SiH2]CC(C)C>>C=C(C)C.CO[SiH3]  65.2 ± 0.5  30.1 ± 0.5
CO[SiH2]CC(C)C>>CC(C)C=[SiH2].CO  74.5 ± 0.5  73.5 ± 0.5
CO[SiH2]CC(C)C>>C=O.CC(C)C[SiH3]  79.1 ± 0.5  48.3 ± 0.5
CO[SiH2]CC(C)C>>CO[Si@@H]1C[C@H](C)C1.[H][H]  82.2 ± 0.5  28.4 ± 0.5
CO[SiH2]CC(C)C>>CC(C)C[SiH]1CO1.[H][H]  87.7 ± 0.6  46.4 ± 0.5
CO[SiH2]CC(C)C>>C.CC(C)C[SiH]=O  89.3 ± 0.5  15.5 ± 0.5
CO[SiH2]CC(C)C>>C1O[SiH2]1.CC(C)C  92.8 ± 0.5  42.8 ± 0.5
CO[SiH2]CC(C)C>>CO[SiH]1CC1(C)C.[H][H]  93.9 ± 0.5  47.5 ± 0.5
CO[SiH2]CC(C)C>>CCC(C)C[SiH2]O  101.6 ± 0.5  -12.0 ± 0.5
CO[SiH2]CC(C)C>>C=CC.CO[SiH2]C  106.8 ± 0.5  21.4 ± 0.5
CO[SiH2]CC(C)C>>CO[SiH](C)C(C)C  111.9 ± 2.1  -9.4 ± 0.5
CO[SiH2]CC(C)C>>CO[SiH2]C(C)(C)C  125.5 ± 0.6  1.1 ± 0.5
C[SiH2]c1ccc(C)cc1>>C[SiH2]C1=C[C@H]2C[C@H]2C=C1  86.5 ± 2.2  37.4 ± 0.6
C[SiH2]c1ccc(C)cc1>>C=C1C=CC([SiH2]C)=CC1  93.3 ± 0.8  31.3 ± 0.6
CC(C)C(C=O)(/C=C/N)CN>>C=N.CC(C)/C(C=O)=C/CN  53.1 ± 0.8  24.3 ± 0.8
CC(C)C(C=O)(/C=C/N)CN>>CC(C)[C@]1(C=O)CN[C@@H](N)C1  65.7 ± 0.9  -12.7 ± 0.8
CC(C)C(C=O)(/C=C/N)CN>>CC(C)C(C=O)(CN)CC=N  65.9 ± 0.8  -0.1 ± 0.8
CC(C)C(C=O)(/C=C/N)CN>>C=O.CC(C)C1(/C=C/N)CN1  87.4 ± 2.1  36.9 ± 0.8
CC1=C(N)O[SiH2][SiH]1N>>CC(=C=N)[SiH](N)[SiH2]O  56.5 ± 0.6  15.0 ± 0.6
CC1=C(N)O[SiH2][SiH]1N>>CC1=C(N)O[SiH-][SiH]1[NH3+]  56.6 ± 0.6  40.9 ± 0.6
CC1=C(N)O[SiH2][SiH]1N>>CC1=C([NH-])[OH+][SiH2][SiH]1N  59.7 ± 0.6  51.7 ± 0.6
CC1=C(N)O[SiH2][SiH]1N>>C[C@H]1C(=N)O[SiH2][Si@@H]1N  66.6 ± 0.6  1.6 ± 0.6
CC1=C(N)O[SiH2][SiH]1N>>C[C@H]1C(=N)O[SiH2][Si@H]1N  66.7 ± 0.6  1.1 ± 0.6
NC(=O)C[SiH2]CCO>>C=C(N)O[SiH2]CCO  29.0 ± 0.6  2.4 ± 0.6
NC(=O)C[SiH2]CCO>>C=C=O.N[SiH2]CCO  42.5 ± 0.6  27.2 ± 0.6
NC(=O)C[SiH2]CCO>>N=C(O)C[SiH2]CCO  46.6 ± 0.6  11.9 ± 0.6
NC(=O)C[SiH2]CCO>>C=C[SiH2]CC(N)=O.O  65.6 ± 0.6  12.7 ± 0.6
NC(=O)C[SiH2]CCO>>N[SiH](CC=O)CCO  65.8 ± 0.6  -7.2 ± 0.6
NC(=O)C[SiH2]CCO>>C[SiH2]CCOC(N)=O  83.3 ± 0.6  -9.1 ± 0.6
NC(=O)C[SiH2]CCO>>C[SiH2]CCO.N=C=O  84.7 ± 0.6  16.0 ± 0.6
NC1NC[SiH2]1>>N/C=[NH+]\C[SiH2-]  37.0 ± 0.4  26.6 ± 0.3
NC1NC[SiH2]1>>N=C[SiH2]CN  54.2 ± 0.4  -5.3 ± 0.4
NC1NC[SiH2]1>>NC1[NH2+]C[SiH-]1  54.3 ± 0.3  27.7 ± 0.4
NC1NC[SiH2]1>>C1=NC[SiH2]1.N  57.5 ± 0.4  11.3 ± 0.3
NC1NC[SiH2]1>>C=NC1[NH2+][SiH-]1.[H][H]  62.2 ± 0.4  42.0 ± 0.3
OC1=CCNCN1>>C=CC(=N)O.C=N  40.1 ± 0.5  20.4 ± 0.5
OC1=CCNCN1>>C=NCCC(=N)O  55.6 ± 0.5  -1.4 ± 0.5
OC1=CCNCN1>>OC1=CC[NH2+]C[N-]1  56.3 ± 0.5  30.9 ± 0.5
OC1=CCNCN1>>C1=CCNCN=1.O  68.2 ± 0.5  49.3 ± 0.5
OC1=CCNCN1>>C=NC/C=C(\N)O  69.2 ± 0.5  10.5 ± 0.5
OC1=CCNCN1>>OC1=NCNCC1  76.1 ± 0.5  -13.1 ± 0.5
OC1=CCNCN1>>C=CC(O)NC=N  80.5 ± 0.5  1.7 ± 0.5